Calculated reactions, lowest barriers found (electronic energies, gas phase; reactants and products apart; closed-shell steps only)

Reactions of CCO[C@@]1([C@H]2CON2)CO1
* CCO[C@@H](C=O)[C@H]1CON1, activation energy 48.9 ± 0.7 kcal/mol, energy change -14.3 ± 0.7 kcal/mol
* CCO/C(CO)=C1\CON1, activation energy 62.3 ± 0.7 kcal/mol, energy change -5.3 ± 0.7 kcal/mol
* C=C.O[C@@]1([C@H]2CON2)CO1, activation energy 68.1 ± 0.7 kcal/mol, energy change 17.1 ± 0.7 kcal/mol


Reactions of O=C=CCF.[CH2-][S+](C)C
* C[S+](C)C/C([O-])=C/CF, activation energy -4.2 ± 0.6 kcal/mol, energy change -30.4 ± 0.6 kcal/mol


Reactions of CO[C@@H]1CO[C@H](C)C1
* C=CCC(CO)OC, activation energy 67.1 ± 0.3 kcal/mol, energy change 11.6 ± 0.3 kcal/mol
* CC1CC=CO1.CO, activation energy 74.3 ± 0.4 kcal/mol, energy change 13.6 ± 0.3 kcal/mol
* C/C=C\C(CO)OC, activation energy 84.3 ± 0.3 kcal/mol, energy change 10.5 ± 0.3 kcal/mol